Calculated start, saddle point and product (gas phase, no zero-point energy; ±0.6 kcal/mol)

C#CC1C=C=CCC1 → C#C/C=C/C#C.C=C (retro-[4+2] cycloaddition)

16
reactant, positions in Å
C -2.3 -0.8 2.3
C -1.6 -0.5 1.3
C -0.9 -0.1 0.1
C -0.5 -1.3 -0.7
C 0.3 -0.8 -1.8
C 1.0 0.3 -1.9
C 1.5 0.9 -0.6
C 0.5 0.5 0.6
H -2.8 -1.0 3.1
H -1.4 0.7 -0.4
H -0.6 -2.3 -0.4
H 1.1 0.8 -2.8
H 1.5 2.0 -0.8
H 2.5 0.6 -0.4
H 1.0 -0.2 1.2
H 0.3 1.4 1.2

16
transition state, 43.1 kcal/mol above the reactant
C -2.3 -1.0 2.3
C -1.8 -0.7 1.3
C -1.2 -0.3 0.0
C -0.6 -1.2 -0.8
C 0.1 -0.7 -1.8
C 0.9 0.2 -2.1
C 1.6 1.0 -0.4
C 0.8 0.9 0.7
H -2.8 -1.3 3.3
H -1.5 0.6 -0.4
H -0.4 -2.3 -0.4
H 1.4 0.8 -2.9
H 1.7 2.0 -0.8
H 2.6 0.4 -0.4
H 1.0 0.1 1.4
H 0.2 1.7 1.0

16
product, +13.2 kcal/mol relative to the reactant
C -2.2 -1.7 2.0
C -1.7 -1.3 1.0
C -1.1 -0.7 -0.2
C -0.3 -1.5 -1.0
C 0.4 -1.0 -2.1
C 0.9 -0.5 -3.1
C 1.3 1.9 0.3
C 0.7 1.8 1.5
H -2.7 -2.0 2.9
H -1.2 0.3 -0.4
H -0.1 -2.5 -0.7
H 1.4 -0.2 -4.0
H 1.6 2.9 -0.0
H 1.5 1.1 -0.3
H 0.4 0.8 1.9
H 0.6 2.6 2.2

Changing bonds at start, saddle and product (Å; atoms numbered as listed): C3–C8 1.56, 2.46, 3.54; C6–C7 1.52, 1.95, 4.26


CC[C@@]1(N)CN[C@@H]1N → CCC(N)(C=N)CN

21
reactant, positions in Å
C -2.0 -1.1 0.4
C -0.5 -1.2 0.6
C 0.3 0.0 0.4
N -0.0 1.1 1.3
C 1.9 -0.1 0.3
N 1.9 0.7 -0.9
C 0.4 0.5 -1.1
N -0.4 1.7 -1.4
H -2.5 -2.0 0.5
H -2.2 -0.6 -0.6
H -2.4 -0.4 1.2
H -0.3 -1.6 1.6
H -0.1 -2.0 -0.1
H 0.1 0.9 2.2
H -1.0 1.4 1.1
H 2.1 -1.2 0.2
H 2.4 0.3 1.1
H 2.4 0.3 -1.7
H 0.1 -0.3 -1.8
H -0.3 1.9 -2.4
H 0.0 2.5 -0.8

21
transition state, 57.7 kcal/mol above the reactant
C -1.8 -1.4 0.5
C -0.3 -1.3 0.5
C 0.2 0.2 0.4
N -0.4 1.1 1.3
C 1.7 0.3 0.2
N 1.6 0.5 -1.3
C 0.0 0.6 -1.1
N -0.1 2.0 -1.5
H -2.1 -2.5 0.5
H -2.2 -1.0 -0.5
H -2.3 -0.9 1.3
H 0.0 -1.6 1.5
H 0.2 -1.9 -0.2
H -0.3 0.8 2.2
H -1.4 1.3 1.1
H 2.2 -0.7 0.4
H 2.2 1.1 0.7
H 2.1 -0.2 -1.9
H -0.5 -0.1 -1.8
H 1.4 1.7 -1.6
H -0.2 2.5 -0.6

21
product, -6.6 kcal/mol relative to the reactant
C -1.9 -1.4 0.2
C -0.4 -1.2 0.2
C 0.1 0.3 0.2
N -0.3 1.0 1.4
C 1.6 0.4 0.2
N 2.2 -0.1 -1.1
C -0.5 1.0 -1.0
N -1.0 2.2 -1.0
H -2.1 -2.4 0.1
H -2.3 -0.9 -0.7
H -2.3 -0.9 1.1
H 0.1 -1.7 1.1
H 0.1 -1.6 -0.7
H 0.2 0.7 2.2
H -1.3 0.8 1.6
H 2.0 -0.2 1.0
H 1.9 1.4 0.4
H 3.1 -0.3 -1.0
H -0.4 0.4 -1.9
H 2.1 0.6 -1.8
H -0.9 2.6 -0.1

Changing bonds at start, saddle and product (Å; atoms numbered as listed): N6–C7 1.48, 1.60, 2.86; N8–H20 1.01, 1.51, 3.53; N6–H20 2.88, 1.20, 1.01


N=C=C(CCl)N(O)F → F.N=C=C(CCl)N=O (loss of hydrogen fluoride)

12
reactant, positions in Å
N 1.4 -1.9 -0.9
C 0.8 -0.9 -0.4
C 0.1 0.0 0.1
C 0.7 1.0 1.1
Cl 1.1 2.6 0.3
N -1.3 0.3 -0.2
O -1.6 -0.7 -1.2
F -2.0 -0.2 1.0
H 1.9 -1.7 -1.8
H 1.6 0.6 1.5
H -0.0 1.2 1.9
H -2.4 -0.3 -1.6

12
transition state, 16.9 kcal/mol above the reactant
N 1.4 -1.3 -1.3
C 0.8 -0.5 -0.7
C -0.0 0.3 0.0
C 0.6 1.2 1.1
Cl 1.8 2.4 0.4
N -1.3 0.2 -0.1
O -1.6 -0.5 -1.2
F -1.9 -1.3 0.9
H 1.9 -1.6 -2.1
H 1.1 0.6 1.8
H -0.2 1.8 1.5
H -2.1 -1.2 -0.7

12
product, -33.1 kcal/mol relative to the reactant
N 1.9 -1.5 -0.9
C 1.2 -0.6 -0.4
C 0.4 0.2 0.2
C 0.8 1.4 1.0
Cl 1.3 2.8 -0.0
N -1.0 -0.0 0.2
O -1.3 -1.0 -0.5
F -4.0 -1.3 -0.5
H 2.3 -1.5 -1.9
H 1.7 1.2 1.6
H 0.0 1.7 1.6
H -3.1 -1.2 -0.5

Bond lengths, start to saddle to product (Å; atoms in order): N6–F8 1.47, 1.99, 3.32; O7–H12 0.96, 1.00, 1.74; F8–H12 2.61, 1.61, 0.93